Calculated reactions (gas phase, electronic energies; closed-shell steps only; machine-learned potential, ±3 kJ/mol)

reaction, barrier (kJ/mol)
C=C[C@@H]1N2C[C@]12C>>C/C=C\C1(C)C=N1,161
COC(=N)C(C)OC[SiH](C)C>>C/C=C(/N)OC.C[SiH](C)C=O,244
COC(=N)C(C)OC[SiH](C)C>>CC[Si@@H](C)O[C@@H](C)C(=N)OC,294
COC(=N)C(C)OC[SiH](C)C>>CO/C(=N/[SiH](C)C)C(C)OC,314
COC(=N)C(C)OC[SiH](C)C>>C.C[C@@H]1O[C@H]([SiH](C)C)OC1=N,383
COC(=N)C(C)OC[SiH](C)C>>CCOC[SiH](C)C.COC#N,477
COC(=N)C(C)OC[SiH](C)C>>CO/N=C\C(C)OC[SiH](C)C,546